Easiest reactions found, calculated (gas phase, electronic energies; reactants and products apart)

**C[C@@H](O)[C@@H](O)[Si@@H](O)C=O**

| product | reaction energy (eV) | barrier (eV) | kind |
|---|---|---|---|
| C[C@H]1O[C@H](O)[Si@H](O)[C@@H]1O | -0.24 ± 0.03 | 1.72 ± 0.03 |  |
| C[C@@H](O)[C@H]1O[C@H](O)[Si@@H]1O | 0.26 ± 0.03 | 2.13 ± 0.03 |  |
| CC(O)C=O.O/C=[SiH]/O | 2.12 ± 0.03 | 2.17 ± 0.03 |  |
| C=C(C)O.O=C[SiH](O)O | -0.87 ± 0.03 | 2.55 ± 0.03 |  |
| C[C@@H](O)[C@@H]([OH2+])/[Si](O)=C\[O-] | 2.77 ± 0.03 | 2.82 ± 0.03 | [1,3] hydrogen shift |
| C/C=C(\O)[SiH](O)C=O.O | 0.37 ± 0.03 | 2.99 ± 0.03 | loss of water |
| C=C[C@@H](O)[Si@@H](O)C=O.O | 0.75 ± 0.03 | 3.15 ± 0.03 | loss of water |

**C=C=C(CBr)C(C)(F)Br**

| product | reaction energy (eV) | barrier (eV) | kind |
|---|---|---|---|
| Br.C#C/C(CBr)=C(\C)F | 0.73 ± 0.03 | 1.75 ± 0.03 | loss of hydrogen bromide |
| Br.C=C=C(CBr)C(=C)F | 0.83 ± 0.03 | 1.99 ± 0.03 | loss of hydrogen bromide |
| Br.C#CC(=C)C(C)(F)Br | 0.92 ± 0.03 | 2.03 ± 0.03 | loss of hydrogen bromide |
| C=C1[C@@](C)(F)[C@]1(Br)CBr | 0.51 ± 0.03 | 2.34 ± 0.03 |  |
| C=C(F)Br.CC#CCBr | 1.31 ± 0.03 | 2.92 ± 0.03 |  |
| C=C=C(CBr)C(F)CBr | 0.09 ± 0.03 | 3.02 ± 0.03 |  |

**C/C(S)=C/C#N.CN[SiH2]C#N**

| product | reaction energy (eV) | barrier (eV) | kind |
|---|---|---|---|
| CN[SiH2]/C=N/C(C#N)C(C)=S | 0.75 ± 0.03 | 1.72 ± 0.03 | addition |
| C=C(S)C(C#N)C(=N)[SiH2]NC | 0.60 ± 0.03 | 1.82 ± 0.03 | addition |
| CN[SiH2]C1=NC(C)(S)C=C=N1 | 2.00 ± 0.03 | 2.17 ± 0.03 | [4+2] cycloaddition |
| C/C(S)=C/C(=N)N(C)[SiH2]C#N | -0.46 ± 0.03 | 2.26 ± 0.03 | addition |

**CC1=CCP1O.N/C=C(\O)PCl**

| product | reaction energy (eV) | barrier (eV) | kind |
|---|---|---|---|
| C[C@@]1([C@H](N)C(=O)PCl)CCP1O | -1.09 ± 0.04 | 1.45 ± 0.04 | addition |
| C[C@@]1([C@@](O)(C=N)PCl)CCP1O | -0.82 ± 0.04 | 1.53 ± 0.04 | addition |
| C[C@@]1([C@](O)(C=N)PCl)CCP1O | -0.86 ± 0.04 | 1.69 ± 0.04 | addition |

**C=C=C=CSCBr**

| product | reaction energy (eV) | barrier (eV) | kind |
|---|---|---|---|
| C#CC=C.S=CBr | 0.74 ± 0.02 | 1.83 ± 0.02 |  |
| CC#C[CH-]/[S+]=C\Br | 0.90 ± 0.02 | 2.70 ± 0.02 | [1,6] hydrogen shift |
| C=C=C(C=S)CBr | -0.60 ± 0.02 | 2.99 ± 0.09 | [1,3] shift of a group |

**CC/C(CO)=N\C(N)OC**

| product | reaction energy (eV) | barrier (eV) | kind |
|---|---|---|---|
| C=O.CCC(CO)/N=C/N | 0.50 ± 0.03 | 1.81 ± 0.03 | loss of formaldehyde |
| CC/C(=C\O)NC(N)OC | 0.32 ± 0.03 | 3.03 ± 0.03 | [1,3] hydrogen shift |
| C.CC/C(CO)=N\C(N)=O | -0.95 ± 0.03 | 4.28 ± 0.03 | loss of methane |
| C=O.CC/C=N\C(N)OC | 1.14 ± 0.03 | 4.67 ± 0.03 | loss of formaldehyde |

**C=C(C)OC(O)(Cl)SCC**

| product | reaction energy (eV) | barrier (eV) | kind |
|---|---|---|---|
| C=C(C)OC(=O)SCC.Cl | -0.57 ± 0.03 | 0.85 ± 0.03 | loss of hydrogen chloride |
| CC(C)=O.CCSC(=O)Cl | -0.85 ± 0.03 | 1.24 ± 0.03 | loss of acetone |
| C=C(C)OC(=O)Cl.CCS | -0.10 ± 0.03 | 1.78 ± 0.03 |  |
| C=C(C)Cl.CCSC(=O)O | -0.74 ± 0.03 | 2.02 ± 0.03 |  |
| C=C(C)SCC.O=C(O)Cl | -0.50 ± 0.03 | 2.47 ± 0.03 |  |
| C=C(C)O.CCSC(=O)Cl | -0.38 ± 0.03 | 2.66 ± 0.03 |  |
| C#CC.CCSC(O)(O)Cl | 1.16 ± 0.03 | 3.15 ± 0.03 |  |

**S=CC1C=CCC1**

| product | reaction energy (eV) | barrier (eV) | kind |
|---|---|---|---|
| S[C@@H]1[C@@H]2C=CC[C@H]12 | 0.33 ± 0.02 | 1.50 ± 0.02 |  |
| S/C=C1\C=CCC1 | -0.20 ± 0.02 | 2.50 ± 0.02 | [1,3] hydrogen shift |
| C=C/C=C(\C)C=S | 0.37 ± 0.02 | 3.61 ± 0.09 |  |